Calculated reactions, lowest barriers found (electronic energies, gas phase; products apart; from a machine-learned potential, ±2 kJ/mol)

# C#CNC(=S)N(C)N

| product | barrier (kJ/mol) | reaction energy (kJ/mol) |
|---|---|---|
| C#C/N=C(/S)N(C)N | 154 | 45 |
| C#CNC(=S)N=C.N | 283 | -6 |
| C=C1N=C(N(C)N)S1 | 297 | -54 |
| CN(N)C(=S)N1C=C1 | 339 | 171 |

# O=CC1=COC12CC2

| product | barrier (kJ/mol) | reaction energy (kJ/mol) |
|---|---|---|
| O=CC(C=O)=C1CC1 | 121 | -62 |